Loss of isocyanic acid: 12 computed examples (gas phase, no zero-point energy; products apart, ions in contact; closed-shell steps only)

(barrier, reaction energy; eV)
NC[C@@H](O)[C@H](O)C(N)=O → N=C=O.NCC(O)CO: 4.71 ± 0.03, +0.98 ± 0.03
NC(=O)OC1CC1 → N=C=O.OC1CC1: 2.40 ± 0.02, +0.99 ± 0.02
O=C=NCC1=C(O)C1 → C=C1C=C1O.N=C=O: 2.55 ± 0.02, +0.74 ± 0.02
N#COC1CC=C(C=O)O1 → N=C=O.O=Cc1ccco1: 1.00 ± 0.03, -1.04 ± 0.03
NC(=O)C=[OH+] → C=[OH+].N=C=O: 2.07 ± 0.02, -0.16 ± 0.02
C#CCCC(Br)OC(N)=O → C#CCCC(O)Br.N=C=O: 2.37 ± 0.03, +0.89 ± 0.03
O=C=NCC1=C(O)C1 → C=C1CC1=O.N=C=O: 1.63 ± 0.02, +0.21 ± 0.02
CC[C@@H](O)[C@H](O)OC#N → CCC(O)C=O.N=C=O: 0.88 ± 0.03, -0.53 ± 0.03
N#CON1CCC1 → C1=NCC1.N=C=O: 0.81 ± 0.02, -1.80 ± 0.02
NC(=O)C[C@@H](O)[C@H](O)c1cccs1 → C[C@@H](O)[C@H](O)c1cccs1.N=C=O: 3.88 ± 0.04, +0.71 ± 0.04
CC(CN)CC(=N)O → CC(C)CN.N=C=O: 3.78 ± 0.02, +0.21 ± 0.02
CO[C@@H](O)[C@H](O)CC(N)=O → CO[C@@H](O)[C@@H](C)O.N=C=O: 3.95 ± 0.03, +0.82 ± 0.03